[1,2] hydrogen shift, calculated (electronic energies, gas phase; closed-shell steps only)

(barrier, reaction energy; kcal/mol)
CC1COC(N)=C1S>>C[C@H]1COC(=[NH2+])[C@@H]1[S-]  36.1 ± 0.6  8.9 ± 0.6
CC1COC(N)=C1S>>C[C@H]1COC(=[NH2+])[C@H]1[S-]  36.2 ± 0.6  9.7 ± 0.6
COC/C(O)=N/S>>COC/C(O)=[NH+]/[S-]  44.0 ± 0.5  -4.3 ± 0.5
C/C([SiH3])=C1\CSN=C[SiH2]1>>C/C([SiH3])=C1\C[S+]=NC[SiH-]1  51.3 ± 0.6  41.2 ± 2.1
C=C(N)/C(Cl)=C/O>>C=C(N)C(Cl)[C]O  66.2 ± 0.5  45.5 ± 0.5
CN/C=C(/C)OCF>>CN[C]C(C)OCF  67.9 ± 0.6  26.7 ± 0.6
CNCCC#CSC#N>>CNC/C=C\[C]SC#N  68.6 ± 0.6  24.5 ± 0.7
C=NC(CC)CCO>>C=[NH+][C-](CC)CCO  70.2 ± 0.6  29.4 ± 0.6
O=[N+]([O-])/C=C\O>>O=[N+]([O-])C[C]O  78.1 ± 0.4  50.1 ± 0.4
CN(CF)CCl>>C[NH+]([CH-]F)CCl  91.2 ± 0.4  66.2 ± 0.4